[1,3] hydrogen shift, calculated (gas phase, no zero-point energy; closed-shell steps only)

(barrier; kJ/mol)
C=C=C(O)N(C)/C(O)=N/N → C=CC(=O)N(C)/C(O)=N/N: 163 ± 3
C=C(C)C(=O)C(N)=O → C=C(C)C(=O)C(=N)O: 205 ± 2
NCC(S)=C=O → NCC(=S)C=O: 252 ± 9
CC(=C=O)CF → C/C(C=O)=C\F: 259 ± 2
N#CCC(=O)C(=O)[SiH3] → N#CCC(=O)C(O)=[SiH2]: 271 ± 3
N/N=C(/C=S)C1=CC1 → NNC(=C=S)C1=CC1: 297 ± 9
CC(=O)CC(Cl)=C=O → C=C(O)CC(Cl)=C=O: 299 ± 3
COC(=O)CC(=C=O)C#N → CO/C(O)=C\C(=C=O)C#N: 299 ± 3
O=C(Cl)C(=O)C1CCC1 → O=C(Cl)C(O)=C1CCC1: 311 ± 3
C/C=C/C(=O)C(=O)C1CC1 → C/C=C/C(=O)C(O)=C1CC1: 323 ± 2